Easiest reactions found, calculated (electronic energies, gas phase; relative to separate molecules; products apart, ions in contact; ±0.7 kcal/mol)

{
 "reactant": "NCC=C1CC1.O=C1[C@H]2C[C@@H]12",
 "reactions_kcal_mol": [
  {
   "product": "NC[C@@H](C1=CC1)[C@]1(O)[C@@H]2C[C@@H]21",
   "reaction_energy": -5.2,
   "barrier": 40.9,
   "type": "addition"
  },
  {
   "product": "NCCC1(OC2=C3CC32)CC1",
   "reaction_energy": 10.1,
   "barrier": 52.6,
   "type": "addition"
  }
 ]
}


{
 "reactant": "CCNC(F)=C=C(C)CC",
 "reactions_kcal_mol": [
  {
   "product": "CCN=C=C=C(C)CC.F",
   "reaction_energy": 12.1,
   "barrier": 42.0,
   "type": "loss of hydrogen fluoride"
  },
  {
   "product": "C=C.CC/C(C)=C\\C(=N)F",
   "reaction_energy": -6.9,
   "barrier": 44.9,
   "type": "loss of ethylene"
  },
  {
   "product": "CC/N=C(F)/C=C(/C)CC",
   "reaction_energy": -27.7,
   "barrier": 45.1,
   "type": "[1,3] hydrogen shift"
  },
  {
   "product": "C=C.CC/C(C)=C/C(=N)F",
   "reaction_energy": -6.3,
   "barrier": 47.5,
   "type": "loss of ethylene"
  },
  {
   "product": "C=C(C#CNCC)CC.F",
   "reaction_energy": 14.0,
   "barrier": 48.1,
   "type": "loss of hydrogen fluoride"
  },
  {
   "product": "C.CCC#C/C(F)=N/CC",
   "reaction_energy": 9.5,
   "barrier": 73.9,
   "type": "loss of methane"
  }
 ]
}


{
 "reactant": "COC(=N)C(C)CN",
 "reactions_kcal_mol": [
  {
   "product": "C/C=C(\\N)OC.C=N",
   "reaction_energy": 34.3,
   "barrier": 52.4
  },
  {
   "product": "CO/C(N)=C(\\C)CN",
   "reaction_energy": 13.1,
   "barrier": 57.9
  },
  {
   "product": "CC(C#N)CN.CO",
   "reaction_energy": 11.4,
   "barrier": 63.8,
   "type": "loss of methanol"
  },
  {
   "product": "CC(=C=N)CN.CO",
   "reaction_energy": 38.7,
   "barrier": 84.4,
   "type": "loss of methanol"
  },
  {
   "product": "C.C=CCN.N=C=O",
   "reaction_energy": 16.2,
   "barrier": 93.1
  },
  {
   "product": "C=N.CCC(=N)OC",
   "reaction_energy": 21.6,
   "barrier": 101.8
  },
  {
   "product": "CCC(N)C(=N)OC",
   "reaction_energy": -1.3,
   "barrier": 120.4
  }
 ]
}


{
 "reactant": "CC(C)=C(O)C#C[SiH2]OCl",
 "reactions_kcal_mol": [
  {
   "product": "CC(C)=C(O)C#CO[SiH2]Cl",
   "reaction_energy": -50.6,
   "barrier": 38.0
  },
  {
   "product": "CC(C)=C1O/C1=C/[SiH2]OCl",
   "reaction_energy": 20.5,
   "barrier": 72.3
  },
  {
   "product": "C=C(C)C(O)=C=C[SiH2]OCl",
   "reaction_energy": 8.0,
   "barrier": 77.5,
   "type": "[1,5] hydrogen shift"
  }
 ]
}


{
 "reactant": "C=CONC(O)(F)C(=C)N",
 "reactions_kcal_mol": [
  {
   "product": "C=CONC(=O)C(=C)N.F",
   "reaction_energy": -0.1,
   "barrier": 22.8,
   "type": "loss of hydrogen fluoride"
  },
  {
   "product": "C=CONC([O-])(F)C(C)=[NH2+]",
   "reaction_energy": 11.7,
   "barrier": 34.7,
   "type": "[1,4] hydrogen shift"
  },
  {
   "product": "C=CO/N=C(/O)C(=C)N.F",
   "reaction_energy": 4.9,
   "barrier": 38.9,
   "type": "loss of hydrogen fluoride"
  },
  {
   "product": "C=C(N)C(=O)F.C=CON",
   "reaction_energy": 3.0,
   "barrier": 42.3
  },
  {
   "product": "C=CO/N=C(\\F)C(=C)N.O",
   "reaction_energy": 7.6,
   "barrier": 62.4,
   "type": "loss of water"
  }
 ]
}


{
 "reactant": "CC(C)[C@@H](Cl)[C@](C)(N)O",
 "reactions_kcal_mol": [
  {
   "product": "CC(C)[C@@H]1[NH2+][C@]1(C)O.[Cl-]",
   "reaction_energy": 34.2,
   "barrier": 42.6,
   "type": "loss of chloride"
  },
  {
   "product": "CC(=O)C(Cl)C(C)C.N",
   "reaction_energy": 9.4,
   "barrier": 45.4,
   "type": "loss of ammonia"
  },
  {
   "product": "CC(C)C(C)C(N)=O.Cl",
   "reaction_energy": -5.4,
   "barrier": 55.5,
   "type": "loss of hydrogen chloride"
  },
  {
   "product": "CC(=N)C(Cl)C(C)C.O",
   "reaction_energy": 13.9,
   "barrier": 55.7,
   "type": "loss of water"
  },
  {
   "product": "C=C(N)C(Cl)C(C)C.O",
   "reaction_energy": 14.9,
   "barrier": 58.0,
   "type": "loss of water"
  },
  {
   "product": "CC(C)CCl.CC(N)=O",
   "reaction_energy": -0.7,
   "barrier": 73.3
  },
  {
   "product": "C/C(O)=C(\\Cl)C(C)C.N",
   "reaction_energy": 20.2,
   "barrier": 74.2,
   "type": "loss of ammonia"
  }
 ]
}